Easiest reactions found, calculated (electronic energies, gas phase; reactants and products apart; ±0.5 kcal/mol)

**CC(=O)OO.CS**
* CC(=O)O.C[SH]=O, barrier 16 kcal/mol; energy change -39 kcal/mol
* CSC(C)(O)OO, barrier 31 kcal/mol; energy change 1 kcal/mol